Easiest reactions found, calculated (electronic energies, gas phase; reactants and products apart; closed-shell steps only)

**Cl/C=C/c1ccc(Cl)cc1**

| product | barrier (kJ/mol) | reaction energy (kJ/mol) |
|---|---|---|
| ClC1=C[C@@H]2C(=C[C@H]2Cl)C=C1 | 228 ± 3 | 171 ± 3 |

---

**O=C(CCCO)/N=C/[SiH3]**

| product | barrier (kJ/mol) | reaction energy (kJ/mol) |
|---|---|---|
| OCC/C=C(O)/N=C/[SiH3] | 310 ± 3 | 56 ± 3 |
| C=O.CCC(=O)/N=C/[SiH3] | 397 ± 3 | 77 ± 3 |

---

**C#CC(=N)C=N.CB(N)C(C)Br**

| product | barrier (kJ/mol) | reaction energy (kJ/mol) |
|---|---|---|
| CB(NC=C=C(N)C=N)C(C)Br | 236 ± 4 | -77 ± 4 |
| C#C.CB(NC(=N)C=N)C(C)Br | 318 ± 4 | 1 ± 4 |

---

**C=[N+](C)[O-].N#CCc1ccccc1**

| product | barrier (kJ/mol) | reaction energy (kJ/mol) |
|---|---|---|
| CN1CN=C(Cc2ccccc2)O1 | 55 ± 4 | -102 ± 4 |
| CN1C[C@@H]2C(CC#N)=CC=C[C@@H]2O1 | 99 ± 4 | 3 ± 4 |

---

**Clc1ccccc1.O=[O+][O-]**

| product | barrier (kJ/mol) | reaction energy (kJ/mol) |
|---|---|---|
| ClC1=C[C@@H]2OOO[C@@H]2C=C1 | 56 ± 3 | -89 ± 3 |
| ClC1=CC=C[C@@H]2OOO[C@H]12 | 57 ± 3 | -89 ± 3 |
| Cl[C@@]12C=CC=C[C@@H]1OOO2 | 64 ± 3 | -101 ± 3 |
| OOOc1cccc(Cl)c1 | 143 ± 9 | -186 ± 3 |

---

**CC(=O)Oc1ccc(C=[N+]=[N-])cc1**

| product | barrier (kJ/mol) | reaction energy (kJ/mol) |
|---|---|---|
| CC(=O)OC1=CC2N=NC=C2C=C1 | 152 ± 4 | 83 ± 4 |
| CC(=O)Oc1ccc(C2N=N2)cc1 | 167 ± 9 | 40 ± 4 |
| CC(=O)OC1=C[C@@H]2N3N=C[C@@]23C=C1 | 320 ± 9 | 245 ± 4 |

---

**C=[N+](C)[O-].OCc1ccccc1**

| product | barrier (kJ/mol) | reaction energy (kJ/mol) |
|---|---|---|
| CN1C[C@@H]2C(CO)=CC=C[C@@H]2O1 | 99 ± 4 | 5 ± 4 |
| CN1C[C@@H]2C=CC=C[C@]2(CO)O1 | 103 ± 4 | -1 ± 4 |
| CN(O)Cc1ccccc1CO | 154 ± 4 | -107 ± 4 |
| C=NC.[O-][OH+]Cc1ccccc1 | 323 ± 4 | 292 ± 4 |

---

**C=NC(N)(NC)C(C)=O**

| product | barrier (kJ/mol) | reaction energy (kJ/mol) |
|---|---|---|
| C=C1OCNC1(N)NC | 190 ± 3 | 7 ± 3 |
| C=N/C(=N\C)C(C)=O.N | 243 ± 3 | 36 ± 3 |
| C/N=C(\N)NC.C=C=O | 255 ± 3 | 42 ± 3 |
| C=NC(N)(NC)C(=C)O | 294 ± 3 | 52 ± 3 |

---

**C=CCC(=O)/N=C\C#CC**

| product | barrier (kJ/mol) | reaction energy (kJ/mol) |
|---|---|---|
| C=CCC(C#CC)N=C=O | 118 ± 3 | -46 ± 3 |

---

**CCC(=S)P(C)C(C)CC**

| product | barrier (kJ/mol) | reaction energy (kJ/mol) |
|---|---|---|
| C=CCC.CC/C(S)=P/C | 198 ± 3 | 122 ± 3 |

---

**CC1=C(Br)C(=N)CCO1**

| product | barrier (kJ/mol) | reaction energy (kJ/mol) |
|---|---|---|
| C=C.CC(=O)C(Br)=C=N | 280 ± 3 | 178 ± 3 |
| C=CC(=N)C(Br)C(C)=O | 336 ± 3 | 35 ± 3 |
| C=C=C(Br)C(=N)CCO | 359 ± 3 | 132 ± 3 |
| CC12NC(=C1Br)CCO2 | 361 ± 3 | 282 ± 3 |
| C/C(=C\Br)OCCC#N | 425 ± 3 | 47 ± 3 |
| CCO/C(C)=C(/Br)C#N | 438 ± 3 | 53 ± 3 |

---

**C=CCc1ccc(CCl)cc1**

| product | barrier (kJ/mol) | reaction energy (kJ/mol) |
|---|---|---|
| ClCc1ccc(C2CC2)cc1 | 285 ± 3 | 20 ± 3 |
| C=C[C@@H]1[C@@H]2C=CC(CCl)=C[C@H]12 | 318 ± 9 | 143 ± 3 |
| C/C=C/c1ccc(CCl)cc1 | 324 ± 3 | -19 ± 3 |
| C=C/C=C1\C=CC(CCl)=CC1 | 371 ± 3 | 105 ± 3 |
| C=C/C=C1/C=CC(CCl)=CC1 | 396 ± 4 | 99 ± 3 |